Loss of carbon monoxide, calculated barrier and reaction energy (gas phase, electronic energies; products apart; closed-shell steps only; from a machine-learned potential)

(barrier, reaction energy; kcal/mol)
COCC(=O)C(=O)O | COCC(=O)O.[C-]#[O+] | 58.5 ± 0.3 | -1.0 ± 0.3
O=CC(=S)C(O)F | OC(F)[C]S.[C-]#[O+] | 64.3 ± 0.5 | 47.7 ± 0.5
BC[C@@H](OC)[C@@](C)(Cl)C(=O)F | BC[C@@H](OC)[C@](C)(F)Cl.[C-]#[O+] | 97.8 ± 0.8 | 9.4 ± 0.8
O=C(O)C(=O)CCl | O=C(O)CCl.[C-]#[O+] | 54.8 ± 0.5 | -0.6 ± 0.5
C=C1CSC(=O)C(=O)O1 | C=C1CSC(=O)O1.[C-]#[O+] | 45.1 ± 0.6 | -5.2 ± 0.6
CCC(=O)C(=O)O | CCC(=O)O.[C-]#[O+] | 59.1 ± 0.3 | 0.2 ± 0.3
CC(C)(C)CC(=O)C(=O)O | CC(C)(C)CC(=O)O.[C-]#[O+] | 61.7 ± 0.4 | -0.1 ± 0.4
O=C(O)C(=O)CCO | O=C(O)CCO.[C-]#[O+] | 60.2 ± 0.3 | -1.2 ± 0.3
CC1(C)CCC1(Br)C=O | CC1(C)CCC1Br.[C-]#[O+] | 82.5 ± 0.6 | 0.6 ± 0.6
COC(=O)CC(=O)C(=O)O | COC(=O)CC(=O)O.[C-]#[O+] | 54.9 ± 0.4 | -0.3 ± 0.4